Partners for CC(=O)OCB(O)O: lowest computed barriers found (gas phase, no zero-point energy; reactants and products apart; closed-shell steps only; ±3 kJ/mol)

ammonia: CC(N)=O.OCB(O)O, barrier 186 kJ/mol, ΔE +15 kJ/mol
pyrrole: CC1(O)OCB(O)O1.c1cc[nH]c1, barrier 188 kJ/mol, ΔE +52 kJ/mol
methanol: COC(C)=O.OCB(O)O, barrier 182 kJ/mol, ΔE -3 kJ/mol
phosphine: CC(O)(P)OCB(O)O, barrier 248 kJ/mol, ΔE +28 kJ/mol
methyl vinyl ether: COC(C)OB(O)COC(C)=O, barrier 180 kJ/mol, ΔE -77 kJ/mol
hydrogen fluoride: CC(O)(F)OCB(O)O, barrier 140 kJ/mol, ΔE +8 kJ/mol
2-methoxybutadiene: C=CC(COB(O)COC(C)=O)OC, barrier 312 kJ/mol, ΔE -14 kJ/mol
hydroxylamine: CC(O)(NO)OCB(O)O, barrier 182 kJ/mol, ΔE +8 kJ/mol
methanethiol: CSC(C)(O)OCB(O)O, barrier 184 kJ/mol, ΔE +27 kJ/mol